Substituent effects on [R]CC=C=O with hydrogen bromide (addition), calculated (gas phase, electronic energies; relative to separate molecules; lowest routes found; ±2 kJ/mol)

R = chloromethyl: Br.O=C=CCCCl → O/C(Br)=C/CCCl

barrier, reaction energy (kJ/mol)
R = amino, 131, -42
R = carboxymethyl, 133, -45
R = H, 134, -46
R = chloromethyl, 136, -46
R = oxiranyl, 140, -45
R = fluoromethyl, 141, -45
R = mercapto, 142, -48
R = 2-oxopropyl, 142, -42
R = nitro, 149, -44